Computed reactions and their energies (gas phase, no zero-point energy; reactants and products apart; closed-shell steps only; machine-learned potential)

reactant: CN=[C:1]=C(C)CN[OH:2]
product: C[N-]/[CH:1]=C(\C)C[NH+]=[O:2]
bonds: broken O2-H3; formed C1-H3
reaction energy: +66 ± 9 kJ/mol

reactant: CN=[C:1]=[C:2](C)CN[OH:3]
product: C/N=[C:1]1/[CH:2](C)CN[O:3]1
bonds: broken O3-H4; formed C1-O3, C2-H4
reaction energy: -119 ± 2 kJ/mol

reactant: CC(CN[OH:3])=[C:2]=[N:1]C
product: CC1=[C:2]([NH:1]C)[O:3]NC1
bonds: broken O3-H4; formed N1-H4, C2-O3
reaction energy: -66 ± 2 kJ/mol

reactant: CN=C=C(C)[CH2:1][NH:2][OH:3]
product: CN=C=C(C)[CH:1]=[NH:2].[OH2:3]
bonds: broken C1-H4, N2-O3; formed O3-H4
reaction energy: -131 ± 2 kJ/mol


reactant: C=CN(S)[CH:3]=[CH2:4].NCC(C=[S:2])=[CH2:1]
product: C=CN(S)[CH:3]1[S:2]C=C(CN)[CH2:1][CH2:4]1
bonds: formed C1-C4, S2-C3
reaction energy: -164 ± 4 kJ/mol

reactant: C=CN(C=C)[SH:3].NC[C:2](C=S)=[CH2:1]
product: C=CN(C=C)[S:3][C:2](C=S)(CN)[CH3:1]
bonds: broken S3-H4; formed C1-H4, C2-S3
reaction energy: -95 ± 4 kJ/mol


reactant: [O-][C:1]1(F)C=C[C:2]1=[SH+]
product: [O-]/[C:1](F)=C/C=[C:2]=[SH+]
bonds: broken C1-C2
reaction energy: -76 ± 2 kJ/mol

reactant: FC1([O-:1])C=CC1=[SH+:2]
product: FC1([OH:1])C=CC1=[S:2]
bonds: broken S2-H3; formed O1-H3
reaction energy: -162 ± 2 kJ/mol

reactant: [O-][C:2]1([F:1])C=C[C:3]1=[SH+]
product: O=[C:2]1C=C[C:3]1(S)[F:1]
bonds: broken F1-C2; formed F1-C3
reaction energy: -166 ± 2 kJ/mol

reactant: [O-][C:1]1(F)[CH:2]=C[C:3]1=[SH+]
product: O=[C:1](F)[C:3]1(S)C=[CH:2]1
bonds: broken C1-C2; formed C2-C3
reaction energy: -119 ± 2 kJ/mol

reactant: [O-][C:2]1([F:1])C(=[SH+])C=[CH:3]1
product: O=[C:2]1C(S)=C[CH:3]1[F:1]
bonds: broken F1-C2; formed F1-C3
reaction energy: -183 ± 2 kJ/mol